Calculated relative energies of isomers, kcal/mol (gas phase, no zero-point energy; best shapes found; ±0.5 kcal/mol)

BC(=C)C(C)=O  0.0
BC(=C)C(=C)O  9.2
B=C(C)C(C)=O  11.5
BC1=CC1(C)O  36.8

CC#C/C=N/OC(=O)CCN  0.0
C=C=C=CNOC(=O)CCN  18.9
CC#C/C=N/O/C(O)=C/CN  21.5

CCC(=S)CC(N)O  0.0
C/C=C(/S)CC(N)O  3.1
CC[C@@]1(S)C[C@H](N)O1  7.9

C=C=C=CB(C)N  0.0
CB=NC=C=CC  9.0
CC#CC1NB1C  26.4
C=BNCC#CC  32.9
C=BNC=C=CC  34.5
CBC(=N)C#CC  38.4